Substituent effects on [R]C#C with chloride (addition), calculated (electronic energies, gas phase; relative to the pair in contact; lowest routes found)

R = tert-butyl: C#CC(C)(C)C.[Cl-] → CC(C)(C)/[C-]=C/Cl

barrier, reaction energy (kJ/mol)
- tert-butyl  184 ± 2  179 ± 2
- 4-(trifluoromethyl)phenyl  103 ± 4  99 ± 4
- ethynyl  130 ± 2  122 ± 2
- phenyl  131 ± 3  126 ± 3
- carbamoyl  100 ± 2  94 ± 2